Addition: 10 computed examples (gas phase, electronic energies; relative to separate molecules; closed-shell steps only)

barrier, reaction energy in kJ/mol
C#CC=C.CBC>>C=C/C=C/B(C)C  25 ± 2  -215 ± 2
C#CCN.O=[O+][O-]>>C#CCNOOO  90 ± 9  -74 ± 2
C#CC(F)F.NN>>N[NH2+]/C=[C-]/C(F)F  113 ± 2  74 ± 2
C#CN.C=C/C=C\OC>>CO/C=C\C(C)C=C=N  116 ± 3  -143 ± 3
C#CC(=C)C.Cl>>C#CC(C)(C)Cl  153 ± 2  -66 ± 2
C/C=C1/CC1=N.O=CCOCl>>CC(C(=O)COCl)C1=C(N)C1  186 ± 3  -106 ± 3
C#CSC.c1c[nH]cn1>>CSC#CC1N=CCN1  213 ± 3  20 ± 3
C#CCC.O>>C=C(O)CC  224 ± 1  -126 ± 1
C#CC=O.C=COC>>C=C(C=C=CO)OC  226 ± 1  -99 ± 1
C#CC=C.O>>C=C=CCO  246 ± 1  -46 ± 1